Easiest reactions found, calculated (gas phase, no zero-point energy; products apart; closed-shell steps only)

{
  "reactant": "C=C[C@@]1(OC)N=NC[C@@H]1CO",
  "reactions_ev": [
    {
      "product": "C/C=C1/N=NCC1CO.C=O",
      "reaction_energy": 0.31,
      "barrier": 2.2,
      "error": 0.03,
      "type": "loss of formaldehyde"
    },
    {
      "product": "C=CC1=NNCC1CO.C=O",
      "reaction_energy": 0.25,
      "barrier": 2.2,
      "error": 0.03,
      "type": "loss of formaldehyde"
    },
    {
      "product": "C/C=C(/N=N\\C/C=C/O)OC",
      "reaction_energy": 1.09,
      "barrier": 2.7,
      "error": 0.03
    },
    {
      "product": "C=C.COC1=NN=CC1CO",
      "reaction_energy": 0.47,
      "barrier": 2.73,
      "error": 0.03,
      "type": "loss of ethylene"
    },
    {
      "product": "C#C.COC1=NNCC1CO",
      "reaction_energy": 1.36,
      "barrier": 2.9,
      "error": 0.03,
      "type": "loss of acetylene"
    },
    {
      "product": "CO[C@@]12CCOC[C@H]1CN=N2",
      "reaction_energy": -0.3,
      "barrier": 3.33,
      "error": 0.03
    }
  ]
}

{
  "reactant": "CCC(C)(C)C(OC)=C(C)C",
  "reactions_ev": [
    {
      "product": "C=C.COC(=C(C)C)C(C)C",
      "reaction_energy": 0.99,
      "barrier": 2.64,
      "error": 0.02,
      "type": "loss of ethylene"
    },
    {
      "product": "CCC(=C(C)C)C(C)(C)OC",
      "reaction_energy": -0.05,
      "barrier": 4.78,
      "error": 0.02
    }
  ]
}

{
  "reactant": "OC1(O)C[C@H]2C[C@@H]1C2",
  "reactions_ev": [
    {
      "product": "O.O=C1C[C@H]2C[C@@H]1C2",
      "reaction_energy": 0.33,
      "barrier": 2.0,
      "error": 0.02,
      "type": "loss of water"
    },
    {
      "product": "C=CCC(O)(O)C=C",
      "reaction_energy": 0.39,
      "barrier": 2.89,
      "error": 0.09
    },
    {
      "product": "C[C@H]1C[C@@H](C(=O)O)C1",
      "reaction_energy": -0.71,
      "barrier": 3.06,
      "error": 0.01
    },
    {
      "product": "O=C(O)CC1CCC1",
      "reaction_energy": -0.63,
      "barrier": 3.22,
      "error": 0.01
    },
    {
      "product": "OCC1CC=C(O)C1",
      "reaction_energy": -0.14,
      "barrier": 3.96,
      "error": 0.09
    }
  ]
}